Computed reactions and their energies (gas phase, electronic energies; products apart; closed-shell steps only; from a machine-learned potential, ±3 kJ/mol)

Start: CC(=O)CC(N)C/C=C(\C)S

| product | reaction energy (kJ/mol) |
|---|---|
| C/C(S)=C\CC=N.C=C(C)O | 134 |
| CC(=O)C/C=C/C=C(\C)S.N | 53 |
| C.CC(=O)CC(N)CC=C=S | 92 |
| C/C(S)=C\CC(C)N.C=C=O | 123 |
| CC(=O)C[C@@H]1C[C@H]([C@@H](C)S)N1 | 30 |
| C/C=C(\C)S.CC(=O)CC=N | 85 |

Start: CN(C)C1(O)CC1=N

| product | reaction energy (kJ/mol) |
|---|---|
| CNC.N=C1CC1=O | 122 |
| CN(C)C(C)(O)C#N | -159 |
| CN(C)C(O)CC#N | -165 |

Start: CC(=O)OCN(C)C=O

| product | reaction energy (kJ/mol) |
|---|---|
| C/N=C/OC(C)=O.C=O | 163 |
| C=C(O)OCN(C)C=O | 113 |
| C=C=O.CN(C=O)CO | 162 |
| CNCOC(C)=O.[C-]#[O+] | 58 |
| C/N=C\OC(C)=O.C=O | 164 |
| CC1(O)CN(C=O)CO1 | 40 |
| CC(=O)CN(C=O)CO | 45 |
| C=NC=O.COC(C)=O | 141 |

Start: C#CCCN(C=O)COC(F)(F)F

| product | reaction energy (kJ/mol) |
|---|---|
| OC1C=C=CCN1COC(F)(F)F | 143 |
| C#CCCNCOC(F)(F)F.[C-]#[O+] | 54 |
| C#CC=C.O=CNCOC(F)(F)F | 96 |
| C#CC/C=N\COC(F)(F)F.C=O | 188 |
| C#CCCN=C=O.COC(F)(F)F | 47 |
| C#CCC/N=C\OC(F)(F)F.[CH]O | 394 |